[1,3] hydrogen shift, calculated (gas phase, no zero-point energy; closed-shell steps only; machine-learned potential)

(reaction energy; kcal/mol)
- O=CC(CO)CC(=O)O → O=C(O)C/C(=C\O)CO: 7.6 ± 0.4
- O=CC(Br)CCC(=O)O → O=C(O)CC/C(Br)=C\O: 5.0 ± 0.6
- CC(C=O)S(C)(=O)=O → CC(C=O)=S(C)(=O)O: 34.5 ± 0.6
- C=C(C)C(C)C=O → C=C(C)/C(C)=C/O: 3.7 ± 0.3
- CC1=C(O)NCC(N)=N1 → CC1=C(O)NCC(=N)N1: 4.2 ± 0.6
- CC#CCCC=O → CC#CC/C=C/O: 9.2 ± 0.3